Calculated reaction energies (gas phase, no zero-point energy; closed-shell steps only; ±1.1 kcal/mol)

{
  "reactant": "NC(=O)/C=N/C(=O)CCc1ccccc1",
  "reactions_kcal_mol": [
    {
      "product": "NC(=O)[C@H]1N=C2CC[C@@]13C=CC=C[C@H]3O2",
      "reaction_energy": 65.3
    }
  ]
}